Calculated barriers (gas phase, electronic energies; ±3 kJ/mol)

CS[C@@H](C)[C@:2](O)(N=[CH2:1])[NH:3][CH3:4]>>CSC(C)/[C:2](O)=N/[CH3:1].[NH:3]=[CH2:4]
broken C2-N3, C4-H5; formed C1-H5
Ea = 182 kJ/mol

CS[C@@H](C)[C@:2](O)(N=[CH2:1])[NH:3][CH3:4]>>CSC(C)/[C:2](O)=N\[CH3:1].[NH:3]=[CH2:4]
broken C2-N3, C4-H5; formed C1-H5
Ea = 200 kJ/mol

C=N[C@:1]([C@H](C)SC)([OH:2])[NH:3]C>>C=N/[C:1](C(C)SC)=[N:3]/C.[OH2:2]
broken C1-O2, N3-H4; formed O2-H4
Ea = 218 kJ/mol

CN[C@@:2](O)(N=[CH2:1])[C@@H:3](SC)[CH3:4]>>CN/[C:2](O)=N\[CH3:1].CS[CH:3]=[CH2:4]
broken C2-C3, C4-H5; formed C1-H5
Ea = 223 kJ/mol